Ring opening, calculated reaction energy (gas phase, no zero-point energy; from a machine-learned potential)

reaction energy in kcal/mol
CC1=C2[SiH2]C2=CCO1 | C=CC1=C(C(C)=O)[SiH2]1 | -12 ± 1
C=C(C1=COC1)C(CC)OC | C=C(C=O)C(=C)C(CC)OC | -22 ± 1
C=C(C)SN1CCC1(F)N=O | C=C(C)/[S+]=N/CC/C(F)=N\[O-] | +23 ± 2
CN1CSC1O | C=[N+](C)C(O)[S-] | +17 ± 1
N[C@@H]1C2=C[C@@H]21 | NC=C1C=C1 | -20 ± 1
C#C[C@@]1(C=O)N[C@H]1[C@@H](C)O | C#CC(=C/[O-])/[NH+]=C/C(C)O | -3 ± 1
COC(N=O)N1NN1O | COC(N=O)/[N+]([NH-])=N\O | -15 ± 1
N=CCOCCC1C=CC1 | C=C/C=C/CCOCC=N | -9 ± 1
C1CC[C@@H]([C@H]2CN2)SC1 | [CH2-]/[NH+]=C/C1CCCCS1 | +23 ± 1
C=C1SCN(N)SC1N | C=C(SCN=[NH2+])C(N)[S-] | +50 ± 2